Computed activation energies (gas phase, no zero-point energy; ±0.7 kcal/mol)

**CC(F)(C=C=O)N1CCC1**

| product | barrier (kcal/mol) | kind |
|---|---|---|
| CC(=C=C=O)N1CCC1.F | 31 | loss of hydrogen fluoride |
| CC(F)(C#C[O-])[NH+]1CCC1 | 54 | [1,3] hydrogen shift |
| C#CO.C=C(F)N1CCC1 | 62 |  |

* * *

**N/C(CBr)=C(\S)OCF**

| product | barrier (kcal/mol) | kind |
|---|---|---|
| Br.C=C(N)C(=S)OCF | 39 | loss of hydrogen bromide |
| NC(=C=S)CBr.OCF | 45 |  |
| C=C(N)C(=O)S.FCBr | 50 |  |